Calculated reaction path (electronic energies, gas phase; ±0.5 kcal/mol)

N[C@H](O)[C@@H]1C=CC1 → C=C/C=C/C(N)O (ring opening)

16
reactant, positions in Å
N -1.63 1.37 -0.38
C -0.56 0.52 -0.82
O -0.86 -0.26 -1.97
C -0.10 -0.36 0.33
C 0.59 0.35 1.48
C 1.76 -0.29 1.28
C 1.25 -1.10 0.11
H -1.98 1.92 -1.14
H -2.40 0.82 -0.01
H 0.27 1.15 -1.14
H -1.53 -0.91 -1.73
H -0.93 -1.02 0.63
H 0.25 1.10 2.17
H 2.72 -0.24 1.77
H 1.71 -0.90 -0.86
H 1.21 -2.18 0.26

16
transition state, 36.0 kcal/mol above the reactant
N -1.69 1.53 -0.27
C -0.80 0.60 -0.91
O -1.39 -0.23 -1.90
C -0.10 -0.22 0.15
C 0.65 0.35 1.22
C 1.69 -0.53 1.40
C 1.77 -1.27 0.19
H -2.19 2.07 -0.96
H -2.37 1.04 0.30
H -0.07 1.19 -1.47
H -1.93 -0.89 -1.46
H -0.52 -1.21 0.30
H 0.46 1.30 1.69
H 2.28 -0.71 2.29
H 1.96 -0.73 -0.73
H 2.03 -2.33 0.15

16
product, -8.0 kcal/mol relative to the reactant
N -1.41 1.90 -0.09
C -1.02 0.90 -1.04
O -2.10 0.22 -1.68
C -0.09 -0.11 -0.43
C 0.54 0.03 0.75
C 1.45 -0.97 1.31
C 2.26 -1.76 0.60
H -2.04 2.55 -0.52
H -1.90 1.47 0.69
H -0.52 1.41 -1.87
H -2.48 -0.39 -1.04
H 0.05 -1.01 -1.01
H 0.36 0.93 1.32
H 1.47 -1.04 2.40
H 2.31 -1.68 -0.48
H 2.89 -2.48 1.08

Bond lengths, start to saddle to product (Å; atoms in order): C4–C7 1.56, 2.15, 3.04


CS(=O)C[Cl+][Al-]([Cl])([Cl])[Cl] → CCS(=O)[Cl+][Al-]([Cl])([Cl])[Cl]

14
reactant, positions in Å
C 0.05 0.31 -0.05
Cl 1.84 0.28 0.08
S -0.60 1.04 1.47
C -2.31 0.85 0.94
O -0.28 2.48 1.42
H -0.28 -0.72 -0.17
H -0.19 0.94 -0.91
H -2.92 1.29 1.73
H -2.46 1.38 0.01
H -2.54 -0.21 0.84
Al 2.30 -1.69 -1.24
Cl 1.44 -1.09 -3.04
Cl 4.36 -1.72 -1.05
Cl 1.16 -3.08 -0.16

14
transition state, 35.1 kcal/mol above the reactant
C -0.25 0.50 0.14
Cl 2.28 0.60 0.29
S -0.70 0.93 1.70
C -2.22 0.35 0.43
O -0.73 2.36 1.91
H -0.11 -0.57 -0.03
H -0.12 1.23 -0.64
H -2.86 1.17 0.75
H -2.15 0.34 -0.66
H -2.49 -0.62 0.82
Al 2.32 -1.21 -0.97
Cl 1.19 -0.63 -2.68
Cl 4.28 -1.82 -1.31
Cl 1.11 -2.59 0.14

14
product, -14.9 kcal/mol relative to the reactant
C -0.81 0.53 -0.18
Cl 2.09 0.77 0.43
S 0.06 0.57 1.39
C -2.30 0.42 0.12
O -0.23 1.86 1.99
H -0.43 -0.32 -0.74
H -0.55 1.46 -0.70
H -2.66 1.29 0.66
H -2.84 0.34 -0.82
H -2.52 -0.48 0.70
Al 2.43 -1.33 -0.62
Cl 1.68 -0.98 -2.54
Cl 4.48 -1.57 -0.41
Cl 1.15 -2.51 0.57

Changing bonds at start, saddle and product (Å; atoms numbered as listed): C1–Cl2 1.79, 2.53, 2.97; S3–C4 1.80, 2.06, 2.68; C1–C4 2.62, 2.00, 1.52; Cl2–S3 2.92, 3.31, 2.26


NC1CNN[SiH2]C1 → N[C@H]1CN[Si@H](N)C1

18
reactant, positions in Å
N -1.43 1.19 1.57
C -0.80 0.64 0.38
C 0.66 1.09 0.37
N 1.31 0.77 -0.90
N 1.61 -0.67 -0.94
Si 0.11 -1.53 -1.17
C -0.92 -0.89 0.25
H -1.05 0.74 2.40
H -2.42 0.97 1.57
H -1.28 1.10 -0.48
H 0.68 2.17 0.49
H 1.19 0.62 1.22
H 2.21 1.23 -0.88
H 2.30 -0.81 -1.66
H -0.56 -1.25 -2.46
H 0.41 -2.97 -1.09
H -0.54 -1.35 1.17
H -1.97 -1.18 0.15

18
transition state, 57.5 kcal/mol above the reactant
N 1.98 -0.96 -1.03
C 0.97 -0.31 -0.21
C 0.52 0.99 -0.89
N -0.77 1.34 -0.33
N -1.23 1.10 1.84
Si -1.60 -0.02 0.62
C -0.27 -1.19 -0.04
H 2.19 -1.88 -0.67
H 2.85 -0.44 -1.01
H 1.34 -0.06 0.79
H 0.41 0.78 -1.96
H 1.26 1.79 -0.77
H -1.15 2.24 -0.59
H -0.33 0.91 2.29
H -2.93 -0.03 -0.02
H -2.08 -0.68 2.04
H -0.56 -1.59 -1.02
H -0.07 -2.04 0.62

18
product, -56.9 kcal/mol relative to the reactant
N 1.97 -1.04 -1.30
C 1.08 -0.32 -0.39
C 0.57 0.96 -1.05
N -0.56 1.41 -0.24
N -1.67 0.46 2.18
Si -1.41 0.14 0.53
C -0.15 -1.15 -0.02
H 2.22 -1.93 -0.90
H 2.83 -0.52 -1.44
H 1.58 -0.02 0.54
H 0.28 0.73 -2.08
H 1.35 1.72 -1.09
H -0.89 2.34 -0.39
H -0.95 0.75 2.81
H -2.76 -0.17 0.03
H -2.50 0.14 2.66
H -0.52 -1.65 -0.92
H 0.08 -1.92 0.72

Bond lengths, start to saddle to product (Å; atoms in order): N4–N5 1.47, 2.23, 2.83; Si6–H16 1.48, 1.64, 2.39; N4–Si6 2.61, 1.85, 1.71; N5–H16 2.60, 1.98, 1.00